Computed reactant, transition state and product (electronic energies, gas phase; ±0.4 kcal/mol)

CC=C=CCC1(C)CC1 → C[C@H]1[C@H]2C[C@@]3(C)C[C@H]3[C@@H]12

Start (Å)
C 3.3 -1.0 -1.2
C 2.9 -0.8 0.3
C 1.9 -0.1 0.7
C 0.9 0.6 1.2
C -0.5 0.0 1.4
C -1.5 0.3 0.3
C -2.9 -0.1 0.6
C -1.0 0.3 -1.2
C -1.3 1.6 -0.5
H 3.2 -2.0 -1.5
H 2.6 -0.4 -1.8
H 4.3 -0.6 -1.4
H 3.5 -1.3 1.0
H 1.1 1.6 1.4
H -0.4 -1.1 1.5
H -0.9 0.4 2.3
H -3.3 0.4 1.5
H -2.9 -1.2 0.7
H -3.6 0.1 -0.3
H -1.7 -0.1 -1.9
H 0.0 0.0 -1.4
H -2.2 2.1 -0.8
H -0.5 2.3 -0.3

Saddle point (Å), 83.2 kcal/mol above the start
C 2.5 -0.4 -2.0
C 2.3 -0.7 -0.5
C 1.2 -0.3 0.2
C 0.9 0.1 1.5
C -0.5 0.1 1.9
C -1.3 0.3 0.6
C -2.7 -0.1 0.5
C -0.4 0.1 -0.6
C -0.8 1.5 -0.3
H 2.9 -1.2 -2.5
H 1.5 -0.2 -2.4
H 3.1 0.5 -2.2
H 3.2 -1.2 -0.0
H 1.7 0.5 2.2
H -0.9 -0.9 2.3
H -0.8 0.8 2.6
H -3.3 0.5 1.3
H -2.9 -1.1 0.7
H -3.2 0.1 -0.5
H -0.7 -0.4 -1.5
H 0.4 -1.0 -0.2
H -1.5 1.9 -0.9
H 0.0 2.1 0.2

Product (Å), -12.9 kcal/mol from the start
C 2.2 1.2 -0.4
C 2.0 -0.2 0.1
C 0.9 -1.2 -0.3
C 1.0 -0.6 1.1
C -0.3 0.3 1.3
C -1.2 0.0 0.0
C -2.7 -0.2 0.3
C -0.4 -0.8 -0.9
C -0.7 0.6 -1.3
H 2.3 1.3 -1.5
H 1.5 1.9 -0.1
H 3.2 1.6 0.1
H 2.9 -0.7 0.3
H 1.3 -1.2 2.0
H -0.9 -0.1 2.2
H -0.1 1.3 1.4
H -3.1 0.7 0.7
H -2.8 -1.0 1.0
H -3.2 -0.4 -0.7
H -0.9 -1.6 -1.5
H 1.3 -2.2 -0.4
H -1.5 0.7 -2.0
H 0.0 1.3 -1.3

Bond lengths, start to saddle to product (Å; atoms in order): C8-H21 1.08, 1.42, 2.20; C2-C4 2.62, 2.61, 1.51; C3-C8 3.52, 1.88, 1.51; C3-H21 2.82, 1.17, 1.08